Computed reactions, easiest found (gas phase, electronic energies; reactants and products apart; closed-shell steps only)

product, barrier, reaction energy (kcal/mol)

C/C=C(\C)C1=CC(=O)O1
C/C=C(\C)C(=O)C=C=O	2 ± 1	-14 ± 1  (ring opening)
C#C/C(C)=C/C.O=C=O	39 ± 1	-9 ± 1  (retro-[2+2] cycloaddition)
C=C/C(C)=C1\CC(=O)O1	67 ± 1	-11 ± 1  ([1,5] hydrogen shift)

CC1=C=NC=C1.C[C@H]1O[Si@@H]1C
CC1=CC=N[C@@H]1[Si@]1(C)O[C@@H]1C	14 ± 2	-104 ± 2  (addition)
CC1=CCN=C1[Si@]1(C)O[C@@H]1C	21 ± 2	-100 ± 2  (addition)

C=C1CP2CN12.C[SiH](S)N=O
C[Si@H]([S-])[N+](=O)[C@]1(C)CP2CN21	19 ± 2	-28 ± 2  (addition)

CO[C@]1(F)C[C@@H](Br)C=N1
C=O.FC1=NCC(Br)C1	54 ± 1	18 ± 1  (loss of formaldehyde)
CO.FC1=NC=C(Br)C1	63 ± 1	25 ± 1  (loss of methanol)

O=P(O)(O)OP(=O)(O)OCc1ccccc1
O=P([O-])(O)O[P+](O)(O)OCc1ccccc1	10 ± 1	9 ± 1  ([1,5] hydrogen shift)

BSC(=O)[C@]1(C)N[C@H]1C
BSC(=O)C1=NC1C.C	115 ± 1	36 ± 1  (loss of methane)

CC1=C(C)C(F)C=C1
CC1=CCC(F)=C1C	33 ± 1	-4 ± 1  ([1,5] hydrogen shift)
CC1=CC=C(F)C1C	34 ± 1	-1 ± 1  ([1,5] hydrogen shift)
CC1=CC(F)C=C1C	51 ± 1	0 ± 1  ([1,5] shift of a group)
CC1=CC=CC1(C)F	52 ± 1	-1 ± 1  ([1,5] shift of a group)
C=C1C(C)=CCC1F	72 ± 1	-3 ± 1  ([1,5] hydrogen shift)

CCN(/C=C/N)CC
C=C.CC/N=C/CN	56 ± 1	17 ± 1  (loss of ethylene)
CCN(CC)CC=N	68 ± 1	-1 ± 1  ([1,3] hydrogen shift)

C=C(C)[C@](C)(OC)[C@@H](C)N
C=O.CC(C)=C(C)C(C)N	50 ± 1	14 ± 1  (loss of formaldehyde)
C.C=C(C)C(C)(C=N)OC	88 ± 2	17 ± 1  (loss of methane)

C=C[C@]1(O)C[C@@H](O)OC1=O
C=CC(O)(CC=O)C(=O)O	48 ± 1	3 ± 1
C=CC(O)(/C=C\O)C(=O)O	66 ± 1	9 ± 1
C=CC(O)(C=O)CC(=O)O	73 ± 1	2 ± 1
C=CC1(O)C=COC1=O.O	75 ± 1	23 ± 1  (loss of water)
C#C.OC1=C(O)OC(O)C1	86 ± 1	68 ± 1  (loss of acetylene)

C[C@]12C[C@H]1[C@]2(F)Cl
CC1=C(F)C(Cl)C1	39 ± 1	-19 ± 1
C=C/C(C)=C(/F)Cl	47 ± 1	-24 ± 1
C=C(C)/C=C(\F)Cl	48 ± 1	-22 ± 1
CC1=C(Cl)C(F)C1	57 ± 1	-20 ± 1
CC1=CCC1(F)Cl	73 ± 2	-20 ± 1

CC(N)C(=C=O)OCN
CC(N)C1=C(O)NCO1	36 ± 1	-14 ± 1
C=N.CC(N)C(=O)C=O	37 ± 1	1 ± 1
C=N.CC(N)C(O)=C=O	47 ± 1	17 ± 1
CC=N.NCOC#CO	52 ± 1	50 ± 1
C=CN.NCOC#CO	62 ± 1	53 ± 1